Loss of water, calculated barrier (gas phase, electronic energies; closed-shell steps only; from a machine-learned potential, ±0.6 kcal/mol)

barrier in kcal/mol
- CCC(C)(O)SCBr → C/C=C(\C)SCBr.O: 74.2
- C[C@H](O)[C@@H](O)CCCN → C=CC(O)CCCN.O: 76.8
- CC(C)BC(C)O → C=CBC(C)C.O: 65.2
- C/C=C(/O)NCC=O → CC=C=NCC=O.O: 63.0
- BC(NO)C(C)(C)NC → BC(=N)C(C)(C)NC.O: 46.4